Addition, calculated barrier and reaction energy (gas phase, no zero-point energy; relative to separate molecules; closed-shell steps only; machine-learned potential)

barrier, reaction energy in kJ/mol
C/C=C/O.C=CN(C)C>>C=CN(C)CC(O)CC  379 ± 3  -96 ± 3
C=CC(=C)C.CO/C=C/O>>C=CC(C)(C)C(C=O)OC  96 ± 2  -125 ± 2
NO.O/C=C\S>>ONC(O)CS  175 ± 2  -89 ± 2
Nc1ccccc1.O/C=C\C(F)(F)F>>NC1=C[C@@H]([C@H](C=O)C(F)(F)F)CC=C1  175 ± 4  24 ± 4
BO.N#CC/C=C/O>>BOC(=N)C/C=C/O  212 ± 2  -11 ± 2
NN.O/C=C\Br>>NNC(O)CBr  130 ± 2  -95 ± 2
C=CO.c1c[nH]cn1>>O=CCC1CN=CN1  161 ± 2  -44 ± 2
C#CC/C=C/O.CS>>C#CCC(CO)SC  236 ± 9  -90 ± 2
Br.O/C=C/c1ccccc1>>O/C=C/C1=CC(Br)CC=C1  152 ± 3  44 ± 3
CC(=O)/C=C/O.CS>>CSC(CO)C(C)=O  221 ± 2  -76 ± 2
CC1N=CCS1.NC1=C(N)NC1>>C[C@@H]1N[C@@H]([C@]2(N)NCC2=N)CS1  107 ± 4  -90 ± 4
C=COC.O/C=C/c1ccco1>>CO/C=C/C1C=CO/C1=C\CO  363 ± 2  -6 ± 2
O/C=C/CO.O=CO>>O=COC(O)CCO  120 ± 1  -94 ± 1
C#CC/C=C/O.C#[N+][O-]>>C=NOC#CC/C=C/O  183 ± 3  -50 ± 3
COC(=O)/C=C\O.F>>COC(O)(F)/C=C\O  148 ± 2  51 ± 2